Loss of methanol: 12 computed examples (electronic energies, gas phase; closed-shell steps only)

barrier in kcal/mol
CON/C(=C\O)C(N)O → CO.N=C(C=O)C(N)O: 23.3 ± 0.7
COC(C)(F)NC=S → C/C(F)=N\C=S.CO: 57.3 ± 0.6
COC1(O)CCCC1=S → CO.OC1=CCCC1=S: 61.0 ± 0.6
C=C1CCCC1(CC)OC → C=C1CCC=C1CC.CO: 63.1 ± 0.4
C#CCCOC → C#CC=C.CO: 65.9 ± 0.2
C=CCC#CCOC → C=C=C=CC=C.CO: 67.0 ± 0.3
COCC#CC[SiH3] → C=C=C=C[SiH3].CO: 67.8 ± 0.5
C#CCC(=O)OC → C#CC=C=O.CO: 72.0 ± 0.3
CC#CC(=O)OC → C=C=C=C=O.CO: 76.4 ± 0.3
C=CPCC(=C)OC → C=C=CPC=C.CO: 77.7 ± 0.6
CO/C=C/C(F)(OC)ON → CO.COC=C=C(F)ON: 81.3 ± 0.7
C[C@H](CCO)[C@@](C)(O)CS → C=C(C)C(C)(O)CS.CO: 91.2 ± 2.1